Calculated reactions, lowest barriers found (electronic energies, gas phase; reactants and products apart; closed-shell steps only; machine-learned potential)

product, barrier, reaction energy (kcal/mol)

CN1C[C@H](Br)[C@H](P(C)C#N)S1
Br.CN1C=CC(P(C)C#N)S1	61.6 ± 0.8	+15.3 ± 0.8  (loss of hydrogen bromide)
CN1S[C@@H]2[C@@H](Br)[C@H]1C(=N)P2C	100.9 ± 0.8	+8.4 ± 0.8

* * *

CCC(=C=C(C)[SiH2]C)COC
C=O.CCC(C)=C=C(C)[SiH2]C	77.9 ± 2.1	+8.9 ± 0.8  (loss of formaldehyde)
C.CCC(=C=C(C)[SiH2]C)C=O	89.8 ± 2.1	-6.7 ± 0.8  (loss of methane)

* * *

ClC(Cl)=NC1=C=CCNC1Cl
ClC1NCC=C2C1=NC2(Cl)Cl	22.7 ± 0.8	-21.2 ± 0.8  (ring closure (ring of 4))
Cl.ClC(Cl)=NC1=C=CCN=C1	26.6 ± 0.8	+15.6 ± 0.8  (loss of hydrogen chloride)

* * *

C[C@H]1C(=O)[C@H](C)[C@@H]2O[C@@H]21
CC1=C[C@@H](O)[C@@H](C)C1=O	56.9 ± 0.4	-14.7 ± 0.4

* * *

O=C1CCC2(CO2)C(Br)=N1
O=C1CC=C(CO)C(Br)=N1	62.9 ± 0.7	-13.7 ± 0.7
O=C1CCC(=O)N=C(Br)C1	65.8 ± 2.1	-24.4 ± 0.7
OC1=CCC2(CO2)C(Br)=N1	71.8 ± 0.7	+9.7 ± 0.7  ([1,3] hydrogen shift)
C=C[C@]1([C@@H](Br)N=C=O)CO1	83.6 ± 0.8	+10.9 ± 0.7
Br[C@H]1N=C2O[C@H]2C[C@@]12CO2	84.6 ± 0.8	+54.1 ± 0.7
C=C/C(CO)=C(/Br)N=C=O	88.9 ± 0.7	-4.3 ± 0.7
BrC1=C2CCC(=N1)OCO2	99.7 ± 2.1	+76.9 ± 2.1  ([1,5] shift of a group)

* * *

C1=C2CSCC12.CC(Cl)CC=N
C[C@H](Cl)/C=C/N[C@@H]1[C@H]2CSC[C@H]21	19.9 ± 0.8	-55.2 ± 0.8  (addition)
CC(Cl)C/C=[NH+]\[C-]=C1/CCSC1	36.0 ± 0.8	-18.0 ± 0.9

* * *

CNC#CC=S.NC1=C(Cl)C1N
CN=C=C(C=S)[C@]1(N)[C@@H](Cl)[C@H]1N	15.7 ± 0.9	-61.3 ± 0.8  (addition)
CNC=C=CSNC1C(N)=C1Cl	38.8 ± 0.8	-15.1 ± 0.9  (addition)

* * *

FC1NC1=S.NNSC(=O)S
NNSC(=O)N1C(=S)C1F.S	42.8 ± 0.8	-1.7 ± 0.8

* * *

COC1C=CCC(=O)N1
COC1C=CCC(O)=N1	43.0 ± 0.6	+9.2 ± 0.6  ([1,3] hydrogen shift)
C=O.O=C1CCC=CN1	46.5 ± 0.6	+10.1 ± 0.6  (loss of formaldehyde)
COC1C=CC=C(O)N1	65.9 ± 0.7	+15.8 ± 0.6  ([1,3] hydrogen shift)
C=CCC(N=C=O)OC	86.9 ± 0.6	+13.6 ± 0.6
C/C=C\C(N=C=O)OC	104.8 ± 0.6	+14.5 ± 0.6

* * *

C[C@H]1O[C@@H](C)[C@@H]1Cl
C/C=C/Cl.CC=O	64.7 ± 0.5	+10.1 ± 0.5  (retro-[2+2] cycloaddition)
C=C[C@H](Cl)[C@@H](C)O	64.8 ± 0.5	-5.4 ± 0.5
CC1=CC(C)O1.Cl	67.1 ± 0.5	+20.6 ± 0.5  (loss of hydrogen chloride)

* * *

C#CN/C=N/C.C=Nc1conc1C
C#CN[C@H]1[C@H]2ON=C(C)C2=NCN1C	22.4 ± 1.0	-11.3 ± 1.0  ([4+2] cycloaddition)

* * *

C=C(Br)OCC(C)=O
C=C(C)OCC(=O)Br	39.5 ± 0.6	-8.8 ± 0.6  ([3,3] sigmatropic shift)
CC1(O)C=C(Br)OC1	55.5 ± 0.6	-7.5 ± 0.6
C=C(Br)O/C=C(\C)O	69.0 ± 0.6	+11.3 ± 0.6  ([1,3] hydrogen shift)
C=C1COC(Br)CO1	70.3 ± 0.6	+1.0 ± 0.6
C=C(O)COC(=C)Br	71.2 ± 0.6	+11.0 ± 0.6  ([1,3] hydrogen shift)
C=C=O.CC(=O)CBr	74.9 ± 0.6	+3.0 ± 0.6  (loss of ketene)